Computed reactions and their energies (gas phase, no zero-point energy; products apart; closed-shell steps only; from a machine-learned potential, ±1.8 kJ/mol)

Start: COC#CC(C)(O)OC
* CO.COC#CC(C)=O, energy change 31 kJ/mol  (loss of methanol)
* C=O.COC=C=C(C)O, energy change 12 kJ/mol  (loss of formaldehyde)
* COC(C)=C=C(O)OC, energy change -46 kJ/mol  ([1,3] shift of a group)
* C#COC.COC(C)=O, energy change -16 kJ/mol
* C=C(O)C#COC.CO, energy change 82 kJ/mol  (loss of methanol)
* C=C(C#COC)OC.O, energy change 64 kJ/mol  (loss of water)

Start: C=C1PNC1=O
* C=C1[PH]2=NC12O, energy change 62 kJ/mol
* C=C=P.N=C=O, energy change 125 kJ/mol  (retro-[2+2] cycloaddition)
* C=C=C=O.N=P, energy change 277 kJ/mol  (retro-[2+2] cycloaddition)
* CC1=P2=[NH+]C12[O-], energy change 1 kJ/mol
* C=C(C=O)P=N, energy change 62 kJ/mol
* C=C1[P-][NH+]=C1O, energy change 164 kJ/mol  ([1,4] hydrogen shift)
* C=CC(=O)N=P, energy change 67 kJ/mol

Start: C[C@@H](CN)[C@](C)(N)S
* C[C@@H](CN)[C@](C)([NH3+])[S-], energy change 56 kJ/mol  ([1,3] hydrogen shift)
* CC(=N)C(C)CN.S, energy change 49 kJ/mol  (loss of hydrogen sulfide)
* CC(N)=S.CCCN, energy change 18 kJ/mol